Calculated reactions (electronic energies, gas phase; machine-learned potential, ±0.02 eV)

reactant: O=CC(Cl)CO
product: C=O.O/C=C\Cl
barrier: 1.96 eV

reactant: O=CC(Cl)CO
product: O[C@@H]1OC[C@H]1Cl
barrier: 2.33 eV

reactant: O=CC(Cl)CO
product: O[C@@H]1OC[C@@H]1Cl
barrier: 2.42 eV

reactant: O=CC(Cl)CO
product: O=CC(O)CCl
barrier: 2.58 eV

reactant: O=CC(Cl)CO
product: Cl.O=C/C=C/O
barrier: 2.74 eV

reactant: O=CC(Cl)CO
product: OC[C@@H]1O[C@H]1Cl
barrier: 2.84 eV

reactant: O=CC(Cl)CO
product: C=CCl.O=CO
barrier: 2.89 eV

reactant: O=CC(Cl)CO
product: C=O.O=CCCl
barrier: 4.20 eV

* * *

reactant: FCC1N=CSS1
product: FC/C=N\C=S=S
barrier: 1.04 eV

reactant: FCC1N=CSS1
product: [C-]#[N+]C(CF)SS
barrier: 2.18 eV

reactant: FCC1N=CSS1
product: FC1CSSC=N1
barrier: 2.39 eV

reactant: FCC1N=CSS1
product: FCC(=S)/N=C\S
barrier: 2.79 eV

reactant: FCC1N=CSS1
product: FC/C(S)=N/C=S
barrier: 2.91 eV

* * *

reactant: C=C1BC1C(=O)Br
product: C=C1BOC(Br)=C1
barrier: 0.12 eV

reactant: C=C1BC1C(=O)Br
product: B=C1C=C(Br)OC1
barrier: 1.42 eV

reactant: C=C1BC1C(=O)Br
product: Br.C=C1BC1=C=O
barrier: 1.45 eV

* * *

reactant: CO[C@@]1(C)O[C@@H](C)[C@@H]1Cl
product: CC=O.CO/C(C)=C/Cl
barrier: 2.19 eV

reactant: CO[C@@]1(C)O[C@@H](C)[C@@H]1Cl
product: C=C(OC)[C@@H](Cl)[C@H](C)O
barrier: 2.38 eV

reactant: CO[C@@]1(C)O[C@@H](C)[C@@H]1Cl
product: C/C=C/Cl.COC(C)=O
barrier: 2.54 eV

reactant: CO[C@@]1(C)O[C@@H](C)[C@@H]1Cl
product: CC=O.CO/C(C)=C\Cl
barrier: 2.61 eV

reactant: CO[C@@]1(C)O[C@@H](C)[C@@H]1Cl
product: C=C[C@H](Cl)[C@](C)(O)OC
barrier: 2.84 eV

reactant: CO[C@@]1(C)O[C@@H](C)[C@@H]1Cl
product: CC1=C(Cl)C(C)O1.CO
barrier: 3.06 eV

reactant: CO[C@@]1(C)O[C@@H](C)[C@@H]1Cl
product: COC1(C)C=C(C)O1.Cl
barrier: 3.08 eV